Calculated reaction energies (gas phase, electronic energies; reactants and products apart; closed-shell steps only; machine-learned potential, ±0.7 kcal/mol)

Reactant: C=C=CO[C@H]1N[C@H]1S
Product: C=C=COC(N)C=S
Reaction energy: -14.8 kcal/mol

Reactant: C=C=CO[C@H]1N[C@H]1S
Product: C=CC=O.SC1C=N1
Reaction energy: -0.6 kcal/mol

Reactant: C=C=CO[C@H]1N[C@H]1S
Product: C=C(C=O)C(S)C=N
Reaction energy: -48.6 kcal/mol

Reactant: C=C=CO[C@H]1N[C@H]1S
Product: C=C=CO.SC1C=N1
Reaction energy: 24.1 kcal/mol

Reactant: C=C=CO[C@H]1N[C@H]1S
Product: C=C=COC1C=N1.S
Reaction energy: 27.5 kcal/mol

Reactant: OC1=C2CN(CO1)O2
Product: C=NCC(=O)C(=O)O
Reaction energy: -109.7 kcal/mol

Reactant: OC1=C2CN(CO1)O2
Product: O=C1OCN2CC1O2
Reaction energy: -62.4 kcal/mol

Reactant: CC#CC#CC1=C(N)OO1
Product: CC#CC=C=C1OOC1=N
Reaction energy: -5.8 kcal/mol

Reactant: CNC[Si@](C)(C#CO)[C@H](C)O
Product: C=CO.CNC[Si](C)=C=CO
Reaction energy: 41.4 kcal/mol

Reactant: CNC[Si@](C)(C#CO)[C@H](C)O
Product: CNC[Si@](C)(C=C=O)[C@H](C)O
Reaction energy: -28.0 kcal/mol

Reactant: CNC[Si@](C)(C#CO)[C@H](C)O
Product: CNC[Si@]1(C)C=C(O)O[C@H]1C
Reaction energy: -33.8 kcal/mol

Reactant: CNC[Si@](C)(C#CO)[C@H](C)O
Product: CNC[Si@]1(C)/C(=C\O)O[C@H]1C
Reaction energy: 0.1 kcal/mol

Reactant: CCN(C)C(O)(P)CC
Product: CCC(=O)P.CCNC
Reaction energy: 6.0 kcal/mol

Reactant: CCN(C)C(O)(P)CC
Product: C/C=C(\P)N(C)CC.O
Reaction energy: 9.7 kcal/mol

Reactant: CCN(C)C(O)(P)CC
Product: CCC(=P)N(C)CC.O
Reaction energy: 0.9 kcal/mol

Reactant: CCN(C)C(O)(P)CC
Product: CC.CCN(C)C(=O)P
Reaction energy: -8.3 kcal/mol

Reactant: CCC1=C=C(O)OC(S)(Br)N1
Product: Br.CCC1=C=C(O)OC(=S)N1
Reaction energy: -3.5 kcal/mol

Reactant: CCC1=C=C(O)OC(S)(Br)N1
Product: CCC1=CC(=O)OC(S)(Br)N1
Reaction energy: -58.4 kcal/mol

Reactant: CCC1=C=C(O)OC(S)(Br)N1
Product: CC/C(C#CO)=[NH+]/C([O-])(S)Br
Reaction energy: 11.2 kcal/mol

Reactant: CCC1=C=C(O)OC(S)(Br)N1
Product: Br.CCC1=C=C(O)OC(S)=N1
Reaction energy: 10.8 kcal/mol

Reactant: CCC1=C=C(O)OC(S)(Br)N1
Product: CCC#CC(=O)O.N=C(S)Br
Reaction energy: -13.3 kcal/mol

Reactant: CCC1=C=C(O)OC(S)(Br)N1
Product: CCC1=[NH+]C([S-])(Br)OC(O)=C1
Reaction energy: -36.3 kcal/mol

Reactant: BrC1=N[C@H]2O[C@@H]12.OC1=NC1=S
Product: O=C1C(=S)N1[C@]1(Br)N[C@H]2O[C@H]21
Reaction energy: -32.0 kcal/mol

Reactant: C=C1OC=C1/C(C)=C\Cl
Product: C=C=C(C=O)/C(C)=C\Cl
Reaction energy: -10.1 kcal/mol